Computed reactions and their energies (gas phase, no zero-point energy; relative to separate molecules; ±0.8 kcal/mol)

product, reaction energy (kcal/mol)

C/N=C(\C)C=O.CC(Cl)C#CN
CN[C@](C)(C=O)C(=C=N)[C@H](C)Cl	-27  (addition)